Calculated relative energies of isomers, kJ/mol (gas phase, electronic energies; best shapes found; ±3 kJ/mol)

C=C=COC(=O)C(=S)Cl < O=C1OC2(C=C2)C1(S)Cl < O=C(OC1=CC1)C(=S)Cl
0, 34, 92

C/C=N\CC(C)C(C)=P < C=CNCC(C)C(C)=P < C=CN1C[C@H](C)[C@]1(C)P
0, 1, 31